Calculated barriers (gas phase, no zero-point energy; from a machine-learned potential, ±0.6 kcal/mol)

Reactant: NCC(N)(O)C#CCl
Product: N.NCC(=O)C#CCl
Barrier: 42.4 kcal/mol

Reactant: NCC(N)(O)C#CCl
Product: C#CCl.NCC(N)=O
Barrier: 50.2 kcal/mol

Reactant: NCC(N)(O)C#CCl
Product: C=N.NC(O)=C=CCl
Barrier: 52.5 kcal/mol

Reactant: NCC(N)(O)C#CCl
Product: NCC1(O)[C-]=C(Cl)[NH2+]1
Barrier: 52.8 kcal/mol

Reactant: NCC(N)(O)C#CCl
Product: NC/C(N)=C(\O)[C]Cl
Barrier: 55.1 kcal/mol

Reactant: NCC(N)(O)C#CCl
Product: N=C(C#CCl)CN.O
Barrier: 59.2 kcal/mol

Reactant: C[C@H]1CCS[C@H](N)[C@@]1(O)F
Product: C[C@H]1CCS[C@H](N)C1=O.F
Barrier: 44.2 kcal/mol

Reactant: C[C@H]1CCS[C@H](N)[C@@]1(O)F
Product: CC1CCSC(N)=C1O.F
Barrier: 49.4 kcal/mol

Reactant: C[C@H]1CCS[C@H](N)[C@@]1(O)F
Product: C[C@@H](CCS)[C@](O)(F)C=N
Barrier: 61.0 kcal/mol

Reactant: C[C@H]1CCS[C@H](N)[C@@]1(O)F
Product: CC1=C(F)C(N)SCC1.O
Barrier: 83.8 kcal/mol

Reactant: C[C@H]1CCS[C@H](N)[C@@]1(O)F
Product: C[C@@H](CCSC=N)[C@H](O)F
Barrier: 112.2 kcal/mol